Lowest calculated barriers found (gas phase, electronic energies; reactants and products apart; closed-shell steps only; machine-learned potential)

Reactions of C=COC1(C)CN1C

| product | reaction energy (kcal/mol) | barrier (kcal/mol) |
|---|---|---|
| C=CO/C(C)=[N+](/[CH2-])C | +22.9 ± 0.6 | 48.2 ± 0.6 |
| C=C1CN1C.CC=O | +18.0 ± 0.6 | 55.2 ± 0.6 |
| C=C(C)N(C)CC=O | -22.4 ± 0.6 | 63.2 ± 0.6 |
| CC1=CN1C.CC=O | +44.7 ± 0.6 | 66.4 ± 0.6 |
| C=COC(C)(C)N=C | -17.2 ± 0.6 | 75.3 ± 2.1 |


Reactions of CC(O)SN(C)P

| product | reaction energy (kcal/mol) | barrier (kcal/mol) |
|---|---|---|
| CC=O.CN(P)S | +17.7 ± 0.5 | 54.6 ± 0.5 |
| CC(O)[SH+]N(C)[PH-] | +53.4 ± 0.5 | 57.8 ± 0.5 |
| C=CO.CN(P)S | +27.0 ± 0.5 | 62.0 ± 0.6 |
| CC(O)=S.CNP | -2.8 ± 0.5 | 64.0 ± 0.5 |
| CC(SO)N(C)P | +7.8 ± 0.5 | 71.6 ± 0.6 |
| C=CSN(C)P.O | +17.9 ± 0.5 | 74.6 ± 0.5 |
| C.CN(P)SC=O | +7.3 ± 0.5 | 90.9 ± 0.5 |


Reactions of CSN[NH+](S)[BH2-]C1=C(C)CO1

| product | reaction energy (kcal/mol) | barrier (kcal/mol) |
|---|---|---|
| C=C(C)C(=O)[BH2-][NH+](S)NSC | -24.9 ± 0.8 | 30.2 ± 0.8 |
| CC1=C(BNS)OC1.CSN | -38.0 ± 0.8 | 35.2 ± 2.2 |
| CSNN(S)[BH2-]C1=[O+]CC1C | +7.1 ± 0.8 | 37.4 ± 0.8 |
| C=[S+]N[NH+](S)[BH2-]/C=C(\C)C[O-] | +64.4 ± 2.1 | 95.2 ± 2.1 |


Reactions of CC=C=C=C(NO)C(N)CCl

| product | reaction energy (kcal/mol) | barrier (kcal/mol) |
|---|---|---|
| C/C=C\C#CNO.N=CCCl | +22.6 ± 0.8 | 54.5 ± 0.8 |


Reactions of CC1CP1CCl.CNOC(N)=S

| product | reaction energy (kcal/mol) | barrier (kcal/mol) |
|---|---|---|
| CCCP(CCl)NC(=S)ONC | -28.3 ± 0.8 | 54.0 ± 0.8 |


Reactions of CC(C)(Cl)CCC[SiH2]O

| product | reaction energy (kcal/mol) | barrier (kcal/mol) |
|---|---|---|
| C=C(C)CCC[SiH2]O.Cl | +20.4 ± 0.6 | 51.4 ± 0.6 |


Reactions of C[C@@H]1C(=N)[C@]1(O)C(=O)Br

| product | reaction energy (kcal/mol) | barrier (kcal/mol) |
|---|---|---|
| CCC(O)(C#N)C(=O)Br | -34.4 ± 0.6 | 81.2 ± 0.7 |


Reactions of C=C1[C@@H]2C(=S)[C@H]12.CS/C=C/F

| product | reaction energy (kcal/mol) | barrier (kcal/mol) |
|---|---|---|
| CS[C@@H]1[C@@H]2C(=S)C=C2C[C@H]1F | -61.2 ± 0.8 | 16.1 ± 0.8 |
| C=C1C2=C(S[C@@H](F)CSC)[C@@H]12 | +6.9 ± 0.8 | 40.3 ± 0.8 |


Reactions of B/C=C(\C)C=C.S=C1CCP1

| product | reaction energy (kcal/mol) | barrier (kcal/mol) |
|---|---|---|
| B[C@@H](C(=C)C=C)[C@@]1(S)CCP1 | -12.1 ± 0.8 | 22.4 ± 0.8 |


Reactions of C=C=C1NCC1C

| product | reaction energy (kcal/mol) | barrier (kcal/mol) |
|---|---|---|
| C=CCNC#CC | +0.7 ± 0.5 | 51.6 ± 0.5 |


Reactions of C=C(C)[C@@]([SiH3])(Cl)[C@@H](C)N

| product | reaction energy (kcal/mol) | barrier (kcal/mol) |
|---|---|---|
| CC(C)=C([SiH3])Cl.CC=N | +14.4 ± 0.6 | 43.7 ± 0.7 |
| C.C=C(C)C([SiH3])(Cl)C=N | +15.7 ± 0.6 | 86.6 ± 2.1 |


Reactions of CB1CN1C.CCSCC=N

| product | reaction energy (kcal/mol) | barrier (kcal/mol) |
|---|---|---|
| CCSC/C=[NH+]/[B-]1(C)CN1C | -18.2 ± 0.8 | 5.0 ± 0.8 |